Calculated relative energies of isomers, kcal/mol (electronic energies, gas phase; best shapes found; ±0.6 kcal/mol)

COC1(C)BOCC1=O < COC1(C)BOC=C1O < COC1(C)[BH2-][O+]=CC1=O
0.0, 10.9, 41.8

---

C/C(=C\[SiH3])C(C)C < C=C(C[SiH3])C(C)C < C[C@H]1C[C@@]1(C)C[SiH3]
0.0, 0.8, 7.9

---

N#CC1CCC(=O)C1 < CC1(C#N)CCC1=O < N=C=C1CCC(=O)C1 < N#C[C@]12CC[C@@]1(O)C2 < CCC1(C#N)CC1=O
0.0, 19.5, 26.6, 40.2, 41.0

---

C=C(C)[C@]1(C)OC[C@@H](S)O1 < CC1(C)[C@]2(C)OC[C@@]1(S)O2 < CC(C)=C(C)OC(S)C=O < C=C(C)C(C)(O)OCC=S
0.0, 5.2, 8.6, 11.2

---

C=C[C@@H](CO)[C@H](C)S < C[C@H](S)[C@@H]1CO[C@H]1C < C[C@H](S)[C-]1C[OH+][C@H]1C
0.0, 3.4, 85.5

---

C[C@H]1CN(C)[C@@H](CN)N1 < C=CCN(C)C(N)CN < C=CCN(C)[C-](N)C[NH3+]
0.0, 16.6, 85.3